[R]CN=C with methanol (addition): calculated barriers for 5 substituents R (gas phase, no zero-point energy; relative to separate molecules; lowest routes found; machine-learned potential, ±0.6 kcal/mol)

R = trifluoromethyl: C=NCC(F)(F)F.CO → COCNCC(F)(F)F

R,barrier / kcal/mol,reaction energy / kcal/mol
trifluoromethyl,42.0,-17.6
hydroxy,42.3,-18.2
trimethylsilyl,42.3,-14.0
carboxy,44.8,-17.0
acetoxy,45.4,-15.2